Isomers by computed energy, kcal/mol (electronic energies, gas phase; best shapes found; machine-learned potential, ±0.6 kcal/mol)

| isomer | energy |
|---|---|
| CC(F)C1=NCSC1 | 0 |
| C/C(F)=C1/CSCN1 | 12 |
| C=N[C@@H](C=S)[C@@H](C)F | 26 |
| C=N[C@@H](C=S)[C@H](C)F | 26 |
| CC(F)[C-]1CSC=[NH+]1 | 36 |

---

| isomer | energy |
|---|---|
| CC(OC=O)P(C)C | 0 |
| CP(C)CCOC=O | 0 |
| CP(C)C1COCO1 | 20 |
| CP(C)/C=C/OCO | 23 |
| C=C(OCO)P(C)C | 24 |
| CP1CC1COCO | 30 |

---

| isomer | energy |
|---|---|
| CPN1CC(CCS)OC1=O | 0 |
| CPNCC1CCSC(=O)O1 | 10 |
| CPNC/C=C/CSC(=O)O | 16 |
| CPNCC(=O)CCSC=O | 21 |
| C=CC(CNPC)OC(=O)S | 26 |
| CPNCC(CC=S)OC=O | 30 |

---

| isomer | energy |
|---|---|
| CC1(F)CCP1 | 0 |
| CC/P=C(/C)F | 3 |
| C=C(F)CCP | 6 |

---

| isomer | energy |
|---|---|
| CC(C)C(C)OC=O | 0 |
| CC(C)CCOC=O | 3 |
| C[C@@H]1CCOC[C@H]1O | 13 |
| CC(C)C1COCO1 | 20 |
| COCC(=O)C(C)C | 23 |
| C=C(OCO)C(C)C | 24 |
| COC(C=O)C(C)C | 26 |
| CC(C)/C=C/OCO | 28 |
| CC(C)=CCOCO | 29 |

---

| isomer | energy |
|---|---|
| CC(=C=O)CCO | 0 |
| O=C1CC1CCO | 19 |
| OCCC1=C(O)C1 | 37 |